Isomers, calculated energies in eV (gas phase, electronic energies; best shapes found; machine-learned potential, ±0.019 eV)

CC(=O)OCC1=CC=CC1=O  0.00
C#CCC(=C)C(=O)OC(C)=O  1.02
C#CCC1COC(=C)OC1=O  1.55
C#CCC(=C=O)COC(C)=O  1.56
CC1(O)C=C=CC(=C=O)CO1  2.38
C=C=COC#CCOC(C)=O  3.41